Computed activation energies (gas phase, no zero-point energy; ±0.6 kcal/mol)

{"reactant": "C/N=C(\\P)C1(C(=N)NC)CC1", "reactions_kcal_mol": [{"product": "C/N=C(\\N)C1(C(=P)NC)CC1", "barrier": 37}, {"product": "C/N=C(\\P)C1(/C(N)=N\\C)CC1", "barrier": 50, "type": "[1,3] hydrogen shift"}]}

{"reactant": "CC(=O)CC(Br)CO", "reactions_kcal_mol": [{"product": "C[C@@]1(O)C[C@H](Br)CO1", "barrier": 40}, {"product": "Br.CC(=O)C/C=C/O", "barrier": 55, "type": "loss of hydrogen bromide"}, {"product": "CC(=O)CC(O)CBr", "barrier": 56}, {"product": "Br.CC(=O)/C=C/CO", "barrier": 57, "type": "loss of hydrogen bromide"}, {"product": "C/C(O)=C/C(Br)CO", "barrier": 69, "type": "[1,3] hydrogen shift"}, {"product": "C=C(O)CC(Br)CO", "barrier": 71, "type": "[1,3] hydrogen shift"}, {"product": "C.O=C1CC(Br)CO1", "barrier": 74, "type": "loss of methane"}, {"product": "C=C(Br)CC(C)=O.O", "barrier": 75, "type": "loss of water"}, {"product": "C=O.CC(=O)CCBr", "barrier": 86, "type": "loss of formaldehyde"}, {"product": "CC(=O)OCC(C)Br", "barrier": 86}]}

{"reactant": "C=C(CS)ON(Cl)C(=C)OC", "reactions_kcal_mol": [{"product": "CO/C(CCC(=O)CS)=N\\Cl", "barrier": 14, "type": "[3,3] sigmatropic shift"}, {"product": "C=C(OC)N(Cl)OC1(C)CS1", "barrier": 48}]}

{"reactant": "ClC[C@@H]1C=CC2=CC=C[C@H]21", "reactions_kcal_mol": [{"product": "ClCC1C=CC2=C1CC=C2", "barrier": 29, "type": "[1,5] hydrogen shift"}, {"product": "ClC[C@@H]1C=C[C@H]2C=CC=C21", "barrier": 29, "type": "[1,5] hydrogen shift"}, {"product": "ClC/C=C/C=C1C=CC=C1", "barrier": 33, "type": "ring opening"}, {"product": "ClCC1=CC=C2CC=CC12", "barrier": 72, "type": "[1,5] hydrogen shift"}, {"product": "ClCC1CC=C2C=CC=C21", "barrier": 81, "type": "[1,7] hydrogen shift"}, {"product": "ClCC1=CC=C2C=CCC21", "barrier": 101, "type": "[1,7] hydrogen shift"}]}

{"reactant": "C/C(O)=C/C(C)=C\\N", "reactions_kcal_mol": [{"product": "C/C(O)=C/C(C)C=N", "barrier": 40}, {"product": "C/C(C=N)=C/C(C)O", "barrier": 41, "type": "[1,5] hydrogen shift"}, {"product": "CC(=O)/C=C(/C)CN", "barrier": 69}, {"product": "CC1=C[C@@](C)(O)[C@@H]1N", "barrier": 71, "type": "ring closure (ring of 4)"}, {"product": "C.CC(=O)C=C=CN", "barrier": 80, "type": "loss of methane"}]}

{"reactant": "BC#CSC1=C=CCCO1", "reactions_kcal_mol": [{"product": "BC#CSC(=O)C#C.C=C", "barrier": 33, "type": "retro-[4+2] cycloaddition"}, {"product": "BC(=C=S)C1C#COCC1", "barrier": 40, "type": "[3,3] sigmatropic shift"}, {"product": "BC#CSC#CCCC=O", "barrier": 50}, {"product": "BC#CSC#CC(C)C=O", "barrier": 75}]}